Lowest calculated barriers found (gas phase, electronic energies; products apart; closed-shell steps only)

NC(C=O)C=S

| product | barrier (kcal/mol) | reaction energy (kcal/mol) | kind |
|---|---|---|---|
| N/C=C/S.[C-]#[O+] | 29 ± 1 | -3 ± 1 | loss of carbon monoxide |
| N/C(C=O)=C/S | 43 ± 1 | -8 ± 1 | [1,3] hydrogen shift |
| NC1(C=S)CO1 | 47 ± 2 | 15 ± 1 |  |
| NC1=CSC1O | 61 ± 1 | 4 ± 1 |  |
| NC1=COC1S | 64 ± 1 | 22 ± 1 |  |

CCC[C@@H](C)[C@@]1(C)CN1

| product | barrier (kcal/mol) | reaction energy (kcal/mol) | kind |
|---|---|---|---|
| CCCC(C)/C(C)=N/C | 68 ± 1 | -10 ± 1 |  |
| C=C(CN)C(C)CCC | 69 ± 1 | -7 ± 1 |  |
| CCCC(C)/C(C)=N\C | 69 ± 1 | -9 ± 1 |  |
| CCC/C(C)=C(/C)CN | 70 ± 1 | -8 ± 1 |  |
| CC1=NC1.CCCCC | 102 ± 1 | 28 ± 1 |  |

C=CC1(C#CC)CO1

| product | barrier (kcal/mol) | reaction energy (kcal/mol) | kind |
|---|---|---|---|
| C=C=C1[C@@H](C)[C@@]12CO2 | 60 ± 1 | 26 ± 1 |  |
| C=C=C=C(C=C)CO | 62 ± 1 | -4 ± 1 |  |
| C=C=C(C#CC)CO | 69 ± 2 | -1 ± 1 |  |
| C=CC(=C=CC)C=O | 82 ± 2 | -26 ± 1 |  |